Calculated reactions, lowest barriers found (gas phase, electronic energies)

Reactions of c1cc(C2CO2)on1

| product | reaction energy (kcal/mol) | barrier (kcal/mol) |
|---|---|---|
| O=CCc1ccno1 | -22.8 ± 0.6 | 51.1 ± 2.1 |
| N=C=CC(=O)C1CO1 | -4.9 ± 0.6 | 58.3 ± 0.6 |
| CC(=O)c1ccno1 | -29.3 ± 0.6 | 63.6 ± 2.1 |
| C1=C/C(=C2/CO2)ON1 | 43.3 ± 0.6 | 103.9 ± 0.6 |